Calculated barriers (gas phase, no zero-point energy; ±0.7 kcal/mol)

reaction, barrier (kcal/mol)
C=C(CC)OC(C)PNC>>C=CPNC.CCC(C)=O,41.9
C=C(CC)OC(C)PNC>>C/C=P/NC.C=C(O)CC,57.9
C=C(CC)OC(C)PNC>>C/C=P\NC.C=C(O)CC,58.7